Computed barriers and reaction energies (electronic energies, gas phase; reactants and products apart; from a machine-learned potential)

reactant: CO/[CH:1]=C/C=[O:2].S[CH3:3]
product: CO[CH:1](/C=C\[OH:2])[CH2:3]S
bonds: broken C3-H4; formed C1-C3, O2-H4
barrier: 194 ± 2 kJ/mol
reaction energy: -36 ± 2 kJ/mol

reactant: CO/[CH:1]=[CH:2]/C=O.C[SH:3]
product: CO[CH2:1][CH:2](C=O)[S:3]C
bonds: broken S3-H4; formed C1-H4, C2-S3
barrier: 233 ± 2 kJ/mol
reaction energy: -54 ± 2 kJ/mol

reactant: CO/C=C/[CH:1]=O.[CH3:2][SH:3]
product: CO/C=C/[C:1](=O)[SH:3].[CH4:2]
bonds: broken C1-H4, C2-S3; formed C1-S3, H4-C2
barrier: 351 ± 9 kJ/mol
reaction energy: -56 ± 2 kJ/mol


reactant: CC(=O)/C=C/[CH:1]=[O:2].C[SH:3]
product: CC(=O)/C=C/[CH:1]([OH:2])[S:3]C
bonds: broken S3-H4; formed C1-S3, O2-H4
barrier: 146 ± 3 kJ/mol
reaction energy: -59 ± 3 kJ/mol

reactant: CC(/C=[CH:1]/C=O)=[O:2].C[SH:3]
product: C/C(=C\[CH:1](C=O)[S:3]C)[OH:2]
bonds: broken S3-H4; formed C1-S3, O2-H4
barrier: 181 ± 3 kJ/mol
reaction energy: -48 ± 3 kJ/mol

reactant: CC(=O)/[CH:1]=C/C=[O:2].S[CH3:3]
product: CC(=O)[CH:1](/C=C\[OH:2])[CH2:3]S
bonds: broken C3-H4; formed C1-C3, O2-H4
barrier: 184 ± 3 kJ/mol
reaction energy: -70 ± 3 kJ/mol

reactant: CC(=O)/[CH:1]=[CH:2]/C=O.C[SH:3]
product: CC(=O)[CH2:1][CH:2](C=O)[S:3]C
bonds: broken S3-H4; formed C1-H4, C2-S3
barrier: 187 ± 3 kJ/mol
reaction energy: -98 ± 3 kJ/mol

reactant: CC(=O)/[CH:1]=[CH:2]/C=O.C[SH:3]
product: CC(=O)[CH:1]([CH2:2]C=O)[S:3]C
bonds: broken S3-H4; formed C1-S3, C2-H4
barrier: 198 ± 3 kJ/mol
reaction energy: -98 ± 3 kJ/mol

reactant: CC(/C=[CH:1]/C=O)=[O:2].S[CH3:3]
product: C/C(=C/[CH:1](C=O)[CH2:3]S)[OH:2]
bonds: broken C3-H4; formed C1-C3, O2-H4
barrier: 207 ± 3 kJ/mol
reaction energy: -57 ± 3 kJ/mol


reactant: C[SH:3].O=C/[CH:1]=C/C#[N:2]
product: C[S:3][CH:1](C=O)C=C=[NH:2]
bonds: broken S3-H4; formed C1-S3, N2-H4
barrier: 184 ± 2 kJ/mol
reaction energy: 12 ± 2 kJ/mol

reactant: C[SH:3].N#C/[CH:1]=[CH:2]/C=O
product: C[S:3][CH:1](C#N)[CH2:2]C=O
bonds: broken S3-H4; formed C1-S3, C2-H4
barrier: 196 ± 2 kJ/mol
reaction energy: -85 ± 2 kJ/mol

reactant: C[SH:3].N#C/[CH:1]=[CH:2]/C=O
product: C[S:3][CH:2](C=O)[CH2:1]C#N
bonds: broken S3-H4; formed C1-H4, C2-S3
barrier: 207 ± 2 kJ/mol
reaction energy: -90 ± 2 kJ/mol


reactant: C[SH:3].O=C/[CH:2]=[CH:1]\B(O)O
product: C[S:3][CH:1](B(O)O)[CH2:2]C=O
bonds: broken S3-H4; formed C1-S3, C2-H4
barrier: 156 ± 3 kJ/mol
reaction energy: -109 ± 3 kJ/mol

reactant: OB(O)/[CH:1]=C\C=[O:2].S[CH3:3]
product: OB(O)[CH:1](/C=C\[OH:2])[CH2:3]S
bonds: broken C3-H4; formed C1-C3, O2-H4
barrier: 200 ± 3 kJ/mol
reaction energy: -75 ± 3 kJ/mol